Calculated barriers (gas phase, electronic energies; closed-shell steps only)

reactant: CC(=O)C1=CSCC1
product: CC1=C2CCSC2O1
barrier: 211 ± 2 kJ/mol

reactant: CC(=O)C1=CSCC1
product: CC(=O)C1(C=S)CC1
barrier: 280 ± 9 kJ/mol

reactant: CC(=O)C1=CSCC1
product: C=C(O)C1=CSCC1
barrier: 281 ± 2 kJ/mol

reactant: CC(=O)C1=CSCC1
product: C/C=C(\C=S)C(C)=O
barrier: 293 ± 2 kJ/mol

reactant: CC(=O)C1=CSCC1
product: C=CC(C=S)C(C)=O
barrier: 319 ± 2 kJ/mol

reactant: N[C@@H]1S[C@H]1O
product: [NH2+]=CC(O)[S-]
barrier: 96 ± 2 kJ/mol

reactant: N[C@@H]1S[C@H]1O
product: NC(S)C=O
barrier: 136 ± 2 kJ/mol

reactant: N[C@@H]1S[C@H]1O
product: NC(O)C=S
barrier: 139 ± 1 kJ/mol

reactant: N[C@@H]1S[C@H]1O
product: N=CC(O)S
barrier: 242 ± 2 kJ/mol

reactant: N[C@@H]1S[C@H]1O
product: NCSC=O
barrier: 347 ± 1 kJ/mol

reactant: C=C[C@@H](C)[Si@@](C)(Cl)CC
product: C=C.C=C[Si](C)(Cl)CC
barrier: 350 ± 9 kJ/mol